Loss of hydrogen sulfide, calculated (gas phase, electronic energies; products apart; closed-shell steps only; from a machine-learned potential, ±3 kJ/mol)

(barrier, reaction energy; kJ/mol)
O=C1CC(CS)=C(O)C(Cl)O1 | C=C1CC(=O)OC(Cl)C1=O.S | 144 | +56
C=C=CC(O)(S)CN | C=C=CC(=O)CN.S | 184 | +28
C=C=CC(O)(S)CN | C#C/C=C(/O)CN.S | 227 | +59
C/C=C/C(C)(O)S | C=C(O)/C=C/C.S | 240 | +68
COC[C@@H](CS)[C@@H](C)O | C=C(COC)C(C)O.S | 291 | +92
C[C@@H]1C[C@@H]([C@@H](C)S)C[C@@H]1Cl | C=C[C@@H]1C[C@@H](C)[C@@H](Cl)C1.S | 291 | +94